Loss of methanol, calculated (electronic energies, gas phase; closed-shell steps only)

barrier in eV
C[C@H](O)[C@H](S)CO → CC(O)C=S.CO: 3.59 ± 0.02
CO/C(N)=C(/C)SC → CO.CSC(C)=C=N: 2.41 ± 0.02
CO[C@H]1CS[C@@H]1C → CC1=CCS1.CO: 3.37 ± 0.02
C/N=C(\C)CC(C)OC → C=CC/C(C)=N/C.CO: 2.98 ± 0.03
COC(=O)C(S)(CCCl)SN → CO.O=C1NSC1(S)CCCl: 3.69 ± 0.03
COCCBr → C=CBr.CO: 3.09 ± 0.02
C#CC(C)(OC)C(C)(C)F → C#CC(=C)C(C)(C)F.CO: 2.94 ± 0.03
CONC1=C(N)CCBP1 → CO.N=C1CCBPC1=N: 0.74 ± 0.03
COC(=O)CBr → CO.O=C=CBr: 3.29 ± 0.02
CCOC(C)SCO → CCOC(C)=S.CO: 3.13 ± 0.02
CO[C@]1(OCN)C[C@H]1Cl → CO.NCOC1=C(Cl)C1: 3.61 ± 0.03
CSC1(O)C[BH2-][OH+]C1 → CO.S=C1C[BH2-][OH+]C1: 3.48 ± 0.02